Calculated reactions, lowest barriers found (electronic energies, gas phase; reactants and products apart; closed-shell steps only)

reaction, barrier, reaction energy (kcal/mol)
N#CC(N)C(=O)NCCN -> N#C/C(N)=C(\O)NCCN | 59.9 ± 0.7 | 14.4 ± 0.7
N#CC(N)C(=O)NCCN -> N=C=CN.NCCN=C=O | 65.1 ± 0.7 | 46.8 ± 0.7
N#CC(N)C(=O)NCCN -> N#CCN.NCCN=C=O | 90.1 ± 0.7 | 18.0 ± 0.7
CNC(=O)C(N)C(F)(F)F -> C/N=C(/O)C(N)C(F)(F)F | 48.0 ± 0.7 | 15.7 ± 0.7
CNC(=O)C(N)C(F)(F)F -> CN/C(O)=C(\N)C(F)(F)F | 61.8 ± 0.7 | 20.0 ± 0.7
CNC(=O)C(N)C(F)(F)F -> CNC(=O)C(N)=C(F)F.F | 74.0 ± 0.7 | 27.0 ± 0.7
CNC(=O)C(N)C(F)(F)F -> CNC(=O)C=N.FC(F)F | 113.5 ± 0.7 | 20.6 ± 0.7
NCNC1=CN1 -> N=C[C]NCN | 14.6 ± 0.4 | -22.7 ± 0.4
NCNC1=CN1 -> N=C1CC(N)N1 | 21.9 ± 2.0 | -63.9 ± 0.4
NCNC1=CN1 -> C=N.N=C1CN1 | 36.1 ± 0.5 | -12.2 ± 0.4
NCNC1=CN1 -> NC=C=NCN | 55.1 ± 0.4 | -39.0 ± 0.4
CN=C=C(O)O.NC(F)=C=C=O -> C/N=C(\C(=O)O)C(O)=C=C(N)F | 14.0 ± 0.9 | -50.2 ± 0.8
CN=C=C(O)O.NC(F)=C=C=O -> C/N=C(\C(=O)O)C(=C=O)C(N)F | 26.1 ± 0.9 | -68.5 ± 0.8